Isomers by computed energy, kcal/mol (gas phase, no zero-point energy; best shapes found; machine-learned potential)

isomer,energy
C=C(N)CC(=O)C(C)=S,0.0
C/C(S)=C1/CC(=N)CO1,2.2 ± 0.6
CC(=S)C1CC(=N)CO1,3.6 ± 0.6
CC(=S)/C=C/C(=N)CO,5.3 ± 0.7
CC(=S)C1CC(N)=CO1,6.7 ± 0.6
CC(=S)C(C)OCC#N,7.7 ± 0.6
C/C([S-])=C1/CC(=[NH2+])CO1,41.5 ± 2.1

isomer,energy
COC(C)/C(=[NH+]/O)O[BH2-]F,0.0
CC(C(=O)NO)[O+](C)[BH2-]F,2.1 ± 0.7
C[C@H]1[O+](C)[BH2-][C@]1(NO)OF,125.8 ± 0.7

isomer,energy
C[SiH2]CC1(C)CC(C)=NN1,0.0
C[SiH2]/C=C(\C)C/C(C)=N\N,16.3 ± 0.7
C[SiH2]C[C@]1(C)C[C@]1(C)N=N,30.5 ± 0.7

isomer,energy
CC(C)=CC(=S)Cl,0.0
CC(C)(Cl)C=C=S,5.3 ± 0.5
CC(C)(Cl)C#CS,20.1 ± 0.5

isomer,energy
C=C(N)C=C=CC=O,0.0
C=C(N)C#CCC=O,6.3 ± 0.6
C=C(N)C#C/C=C/O,10.0 ± 0.6
NC1=C=C=CC(O)C1,41.5 ± 0.6
C=C1NC1=C=CCO,51.8 ± 0.6
CC(N)=C=C=C[C]O,56.8 ± 0.6

isomer,energy
C/N=C/CNC(=N)OC,0.0
C=NCCNC(=N)OC,2.9 ± 0.7
COC1=NCCN(C)N1,14.2 ± 0.7
C=C/N=C(\NNC)OC,31.8 ± 0.7

isomer,energy
C/C=C(/NC)C(C)=N,0.0
C=C/C(NC)=C(/C)N,5.4 ± 0.6
C=C/C(=N\C)C(C)N,5.8 ± 0.6
CNC1=CCC1(C)N,10.0 ± 0.6

isomer,energy
C=NC(=C)C#CCC,0.0
C=NC(C)=C=C=CC,8.2 ± 0.6
CC1=NCC(C)C#C1,16.9 ± 0.6
CC=C=C1C/C1=N\C,28.8 ± 0.6

isomer,energy
CC[Si](Cl)(C#CN)/C=N/C,0.0
C/N=C/[Si](C)(Cl)CC#CN,5.2 ± 0.7
C/N=C/[Si](C)(C=C=N)CCl,21.1 ± 0.7
C/N=C/[Si](C)(C#CN)CCl,30.0 ± 0.7
C=N[C@H]1/C(=C/N)[Si@@]1(C)CCl,43.5 ± 0.7
C/[NH+]=C/[Si](C)(C#C[NH-])CCl,51.4 ± 0.7
C/N=C/[Si](C)(CCl)C1=CN1,72.5 ± 0.7

isomer,energy
CC1=CNCC(Cl)C1=N,0.0
C/N=C1/C=CNCC1Cl,10.5 ± 0.6
C=C=C(NC)C(Cl)C=N,46.3 ± 0.6
CNC1=C=CNCC1Cl,48.0 ± 0.6
CNC1=C2CN2CC1Cl,63.8 ± 0.6
CNC1=C(Cl)C[NH2+]C=[C-]1,79.5 ± 0.7